Isomers by computed energy, kcal/mol (gas phase, no zero-point energy; best shapes found)

| isomer | energy |
|---|---|
| C=CCN/C=C\c1ccncc1 | 0 |
| C=CC/N=C/[C@@H]1[C@H]2C=CN=C[C@H]21 | 33 ± 1 |
| C=C/C=[NH+]/CC=C1C=C[N-]C=C1 | 40 ± 2 |

| isomer | energy |
|---|---|
| CC(C=O)C(=N)F | 0 |
| CC1CON=C1F | 35 ± 1 |
| CC(C)=C(F)N=O | 53 ± 1 |
| C=C(C)C(F)N=O | 59 ± 1 |
| CC1=C(F)[N-][OH+]C1 | 95 ± 1 |

| isomer | energy |
|---|---|
| C[C@H]1CC=N[C@H]1C(=O)O | 0 |
| N=CCC/C=C/C(=O)O | 12 ± 1 |
| N=CCC/C=C\C(=O)O | 14 ± 1 |
| C=CNC1CCOC1=O | 14 ± 1 |
| C=CNC(C=C)C(=O)O | 22 ± 1 |
| C=CC(/[NH+]=C/C)=C(/[O-])O | 28 ± 1 |

| isomer | energy |
|---|---|
| N=C1C=CSOC1 | 0 |
| C1=CSC2(CO2)N1 | 5 ± 1 |
| C=C([O-])/[NH+]=C/C=S | 12 ± 2 |
| OCC1=NC1C=S | 25 ± 1 |
| S=C[C@H]1N[C@]12CO2 | 39 ± 1 |
| S/C=C1/NC12CO2 | 52 ± 1 |
| [S-]/C=C/[NH+]=C1\CO1 | 55 ± 2 |